Calculated reactions (gas phase, electronic energies; closed-shell steps only)

reaction, barrier (kJ/mol)
NC1(S)OCO1>>C=O.NC(=O)S,102 ± 2
NC1(S)OCO1>>N.S=C1OCO1,145 ± 2
NC1(S)OCO1>>N=C1OCO1.S,169 ± 2
CN1NC1P>>C/N=C/NP,172 ± 9
CN1NC1P>>C/N=[NH+]/[CH-]P,177 ± 1
CN1NC1P>>CN(P)C=N,183 ± 9
CN1NC1P>>CNNC=P,208 ± 2
CC(C)C(C)/C=C/CN>>C=CC(C)C(C)C.C=N,329 ± 9
C#CC(C)(N=C)C(C)C>>C#N.C=C=C(C)C(C)C,176 ± 3
C#CC(C)(N=C)C(C)C>>C#C/C(C)=N\C.C=CC,228 ± 3
C#CC(C)(N=C)C(C)C>>C=C=C(C)N=C.C=CC,262 ± 3
C#CC(C)(N=C)C(C)C>>C#C[C@@]1(C)[C@H](C)CN1C,323 ± 9
C#CC(C)(N=C)C(C)C>>C=NC1(C)C=C1C(C)C,329 ± 9